Loss of carbon dioxide, calculated barrier and reaction energy (electronic energies, gas phase; products apart; closed-shell steps only; ±0.5 kcal/mol)

barrier, reaction energy in kcal/mol
C=C(CC)CC(=O)O>>C=C(C)CC.O=C=O  40.5  -6.0
O=c1nc(Cl)[pH]o1>>N#CPCl.O=C=O  51.5  -16.9
O=C1N=CC(F)O1>>FC1C=N1.O=C=O  84.5  22.9
CC(=C=C=CO)C(=O)O>>CC#C/C=C/O.O=C=O  42.5  -12.9
COC(=O)OC(=O)F>>COC(=O)F.O=C=O  64.9  -16.6
CC(=C=C=CO)C(=O)O>>CC=C=C=CO.O=C=O  64.3  -1.0
CNC(C)SC(=O)O>>CNC(C)S.O=C=O  40.1  -3.9